Easiest reactions found, calculated (gas phase, no zero-point energy; relative to separate molecules; from a machine-learned potential)

product, reaction energy, barrier (kJ/mol)

**Nc1ccccc1.O=C/C=C\F**
N[C@@]12C=C[C@@H](C=C1)[C@H](F)[C@@H]2C=O	19 ± 4	133 ± 4  ([4+2] cycloaddition)
N[C@@]12C=C[C@@H](C=C1)[C@H](C=O)[C@@H]2F	18 ± 4	149 ± 4  ([4+2] cycloaddition)
NC1=CC=C[C@H]2[C@@H](F)C=CO[C@@H]12	14 ± 4	165 ± 4  ([4+2] cycloaddition)
N=C1C=CC=C[C@H]1[C@@H](C=O)CF	20 ± 4	175 ± 4  (addition)
NC1=C[C@H]2[C@H](F)C=CO[C@H]2C=C1	12 ± 4	175 ± 4  ([4+2] cycloaddition)
N=C1C=CC=C[C@H]1[C@@H](F)CC=O	10 ± 4	192 ± 4  (addition)
NC1=CC[C@H]([C@@H](F)C=C=O)C=C1	35 ± 4	221 ± 4  (addition)
**C=C(C)/C=C/C=O.Nc1ccccc1**
C=C(C)[C@H]1[C@H](C=O)[C@@H]2C=C[C@@]1(N)C=C2	58 ± 4	159 ± 4  ([4+2] cycloaddition)
**B.O=C/C=C\c1ccco1**
O=CC/C=C1/[O+]=C[C@H]2[BH2-][C@@H]12	-61 ± 3	83 ± 3
[BH2-]1[C@H]2C=CO[C@]23C=CC[O+]13	-102 ± 3	110 ± 3
BC1C=CO/C1=C\CC=O	-64 ± 3	189 ± 3  (addition)
**CC(C)/C=C/C=O.FB(F)F**
CC(C)[C@H](F)[C@H](C=O)B(F)F	93 ± 3	137 ± 3
**C=C/C=C/C=O.FB(F)F**
C=C[C@H](F)[C@H](C=O)B(F)F	107 ± 3	160 ± 3
O=CC(F)/C=C\CB(F)F	110 ± 3	194 ± 3
C=C/C=C(/C=[OH+])[B-](F)(F)F	41 ± 3	268 ± 3  (addition)
**CC(=O)/C=C\C=O.FB(F)F**
CC(=O)C(F)/C=C\OB(F)F	6 ± 3	90 ± 3
CC(O)=C=C/C=[O+]\[B-](F)(F)F	38 ± 3	255 ± 3  (addition)
**C1=CCC=C1.C=C(C)/C=C/C=O**
CC(/C=C/C=O)CC1C=CC=C1	-72 ± 2	159 ± 2  (addition)
**C1=CCC=C1.CC/C=C/C=O**
CCC(CC=O)C1C=CC=C1	-75 ± 2	133 ± 2  (addition)
CC[C@H](C=C=O)[C@H]1C=CCC1	-67 ± 2	186 ± 2  (addition)
CC/C=C/[C@H](O)[C@@H]1C=C=CC1	227 ± 9	356 ± 2  (addition)